Calculated barriers (gas phase, electronic energies; ±0.6 kcal/mol)

{"reactant": "C/C(CF)=C(\\C)OC=O", "reactions_kcal_mol": [{"product": "C=C(C)C(C)=O.O=CF", "barrier": 51.4}, {"product": "CC(=O)C(C)(C=O)CF", "barrier": 54.6, "type": "[1,3] shift of a group"}, {"product": "C/C(O)=C(\\C)CF.[C-]#[O+]", "barrier": 60.7, "type": "loss of carbon monoxide"}, {"product": "C=C=C(C)CF.O=CO", "barrier": 61.2, "type": "loss of formic acid"}, {"product": "C=O.CC(=O)/C(C)=C/F", "barrier": 61.5, "type": "loss of formaldehyde"}]}